Calculated relative energies of isomers, kcal/mol (gas phase, electronic energies; best shapes found)

CCC(C)SP  0.0
CC(C)CSP  0.0
CC(S)CCP  10.2 ± 0.4

---

OB(O)c1ccn[nH]1  0.0
OB(O)c1cc[nH]n1  2.6 ± 0.6
OB(O)C1=CCN=N1  30.3 ± 0.6
OB(O)C1=N[NH2+][C-]=C1  75.6 ± 0.6

---

C#CC(C)(F)Br  0.0
CC1=CC1(F)Br  7.4 ± 0.4
CC1=C(F)C1Br  14.9 ± 0.4
CC1(Br)C=C1F  17.9 ± 0.4

---

CCc1cc(N(C)C)n[nH]1  0.0
CCc1cc(N(C)C)[nH]n1  1.9 ± 0.7
CCC1C=C(N(C)C)N=N1  24.7 ± 0.7

---

FC(F)(F)Oc1cc[nH]n1  0.0
FC(F)(F)Oc1ccn[nH]1  3.0 ± 0.7
O=c1cc[nH]n1C(F)(F)F  7.1 ± 0.7
FC(F)(F)OC1=CCN=N1  26.7 ± 0.7
FC(F)(F)OC1=N[NH2+][C-]=C1  67.1 ± 0.7

---

FC(F)(F)Oc1cc(CCl)[nH]n1  0.0
FC(F)(F)Oc1cc(CCl)n[nH]1  1.5 ± 0.8
FC(F)(F)OC1=CC(CCl)N=N1  27.2 ± 0.8
FC(F)(F)OC1=C/C(=C/Cl)[NH2+][N-]1  52.0 ± 0.8

---

OCCc1cc(CF)n[nH]1  0.0
OCCc1cc(CF)[nH]n1  1.0 ± 0.7
FCC1=NN[C@H]2CCO[C@H]12  40.6 ± 0.7

---

C[C@@]12C(=O)[C@H]3C=C[C@@H]1[C@@H]2C3  0.0
C=C1[C@@H]2C=C[C@H]3[C@@H](C2)[C@@]13O  18.0 ± 0.4
C#CCC1CC=C(C)C1=O  21.9 ± 0.4
CC1=C(O)[C@H]2C=C=C[C@@H]1C2  58.7 ± 0.4
CC(=C=O)C1C=C=CCC1  60.1 ± 0.4
C[C@]12[C@H]3C[C@H](C#C[C@H]31)[C@H]2O  76.3 ± 0.5
C[C@H]1[C@@H]2C#C[C@H]3[C@@H](C2)[C@@]13O  78.5 ± 0.5

---

CS(=O)(=O)c1ccn[nH]1  0.0
CS(=O)(=O)c1cc[nH]n1  0.2 ± 0.6
CS(=O)(=O)C1=CCN=N1  28.7 ± 0.6
C=S(=O)(O)c1cc[nH]n1  47.4 ± 0.6
CS(=O)(=O)[n+]1[c-]cc[nH]1  49.3 ± 0.6

---

COC(=O)c1cc(CO)n[nH]1  0.0
COC(=O)c1cc(CO)[nH]n1  2.3 ± 0.8
COC(=O)C1=CC(CO)N=N1  31.5 ± 0.8